Calculated start, saddle point and product (electronic energies, gas phase; machine-learned potential, ±1.3 kcal/mol)

CC#COC1=CC=C=N1 → CC#CO[C]/C=C\C#N (ring opening)

Start (Å)
C -0.6 0.3 -3.1
C -0.8 -0.1 -1.8
C -1.0 -0.5 -0.6
O -1.2 -0.9 0.6
C -0.4 -0.5 1.6
C 0.8 0.3 1.4
C 1.3 0.3 2.7
C 0.7 -0.8 3.2
N -0.5 -1.1 2.8
H -1.5 0.7 -3.6
H -0.2 -0.5 -3.7
H 0.2 1.1 -3.2
H 1.1 0.7 0.5
H 2.2 0.8 3.0

Saddle point (Å), 15.0 kcal/mol above the start
C 0.0 -0.3 -3.0
C -0.6 -0.3 -1.7
C -1.1 -0.3 -0.6
O -1.7 -0.3 0.6
C -1.0 0.2 1.7
C 0.2 0.9 1.5
C 1.2 0.4 2.3
C 0.7 -0.8 2.7
N -0.4 -1.3 2.6
H -0.7 -0.1 -3.8
H 0.4 -1.3 -3.2
H 0.8 0.4 -3.1
H 0.2 1.9 1.0
H 2.1 0.9 2.6

Product (Å), -10.3 kcal/mol from the start
C -0.2 1.4 -3.1
C -0.7 0.8 -1.8
C -1.1 0.3 -0.8
O -1.7 -0.2 0.3
C -1.1 -0.6 1.3
C 0.3 -0.5 1.2
C 1.1 -1.0 2.3
C 0.5 -1.7 3.4
N 0.1 -2.2 4.4
H -1.0 1.8 -3.7
H 0.4 0.7 -3.6
H 0.5 2.2 -2.8
H 0.9 -0.0 0.4
H 2.1 -1.0 2.2

Bond lengths, start to saddle to product (Å; atoms in order): C5-N9 1.34, 1.88, 3.64


C[C@@]12CNN[C@@H]1OC2 → C=O.CC1=CNNC1 (retro-[2+2] cycloaddition)

Start (Å)
C -1.7 0.4 -0.2
C -0.3 -0.1 0.2
C 0.3 -1.1 -0.8
N 1.2 -0.4 -1.6
N 1.7 0.7 -0.8
C 0.8 0.9 0.3
O 1.3 0.4 1.5
C 0.0 -0.3 1.7
H -2.4 -0.4 -0.0
H -2.0 1.3 0.4
H -1.7 0.7 -1.2
H 0.8 -1.9 -0.2
H -0.5 -1.6 -1.4
H 0.7 0.1 -2.4
H 2.6 0.4 -0.5
H 0.6 2.0 0.4
H -0.6 0.2 2.4
H 0.2 -1.4 2.0

Saddle point (Å), 41.8 kcal/mol above the start
C -1.2 -1.3 0.6
C -0.3 -0.2 -0.0
C 0.3 0.9 0.9
N 1.8 0.9 0.7
N 1.9 0.0 -0.4
C 0.8 -0.6 -0.8
O -0.2 1.4 -1.8
C -1.1 0.7 -1.2
H -0.7 -1.8 1.4
H -2.1 -0.8 1.0
H -1.4 -2.0 -0.1
H 0.1 0.6 2.0
H -0.1 1.9 0.7
H 2.3 0.5 1.4
H 2.8 0.1 -1.0
H 0.8 -1.2 -1.7
H -1.5 -0.2 -1.8
H -1.9 1.2 -0.6

Product (Å), 9.7 kcal/mol from the start
C -1.3 -1.3 0.8
C -0.0 -0.6 0.5
C 0.4 0.6 1.2
N 1.8 0.9 0.7
N 1.9 0.1 -0.5
C 0.8 -0.8 -0.5
O -0.0 1.9 -2.1
C -0.9 1.1 -2.0
H -1.3 -1.8 1.8
H -2.2 -0.7 0.8
H -1.5 -2.1 0.1
H 0.5 0.5 2.3
H -0.2 1.5 1.0
H 2.4 0.4 1.4
H 1.9 0.7 -1.3
H 0.8 -1.6 -1.3
H -1.1 0.3 -2.6
H -1.7 1.3 -1.2

Changing bonds at start, saddle and product (Å; atoms numbered as listed): C2-C8 1.53, 1.63, 3.12; C6-O7 1.45, 2.50, 3.26


C=C1SN1C(C)NC → CNC(C)/N=C1/CS1 ([1,3] shift of a group)

Start (Å)
C -2.1 -1.6 0.9
C -0.9 -1.7 0.4
S 0.7 -2.3 0.7
N -0.0 -1.3 -0.6
C 0.4 0.1 -0.7
C 1.4 0.2 -1.8
N 0.9 0.8 0.5
C -0.1 1.4 1.4
H -2.8 -1.0 0.3
H -2.4 -2.1 1.8
H -0.6 0.6 -1.1
H 2.3 -0.3 -1.5
H 1.7 1.2 -2.1
H 1.1 -0.3 -2.7
H 1.6 1.4 0.2
H 0.4 2.0 2.1
H -0.6 0.6 1.9
H -0.8 2.0 0.8

Saddle point (Å), 21.6 kcal/mol above the start
C -2.0 -1.8 0.9
C -0.8 -1.5 0.4
S 0.8 -2.0 1.1
N -0.4 -1.0 -0.8
C 0.3 0.3 -0.8
C 1.4 0.2 -1.9
N 0.8 0.7 0.4
C -0.1 1.3 1.4
H -2.9 -1.6 0.2
H -2.2 -2.2 1.9
H -0.5 1.0 -1.2
H 2.2 -0.5 -1.5
H 1.8 1.1 -2.1
H 1.0 -0.2 -2.8
H 1.6 1.3 0.2
H 0.5 1.9 2.1
H -0.7 0.5 1.9
H -0.8 2.0 0.9

Product (Å), -22.6 kcal/mol from the start
C -1.3 -2.6 0.9
C -0.7 -1.4 0.3
S 0.3 -1.9 1.5
N -1.0 -0.5 -0.6
C 0.0 0.6 -0.8
C 0.9 0.2 -2.0
N 0.8 0.9 0.4
C 0.1 1.6 1.4
H -1.2 -3.5 0.3
H -2.1 -2.5 1.5
H -0.6 1.5 -1.0
H 1.5 -0.6 -1.7
H 1.5 1.0 -2.2
H 0.2 -0.0 -2.8
H 1.7 1.4 0.1
H 0.8 1.9 2.2
H -0.6 1.0 1.9
H -0.3 2.5 1.1

Bond lengths, start to saddle to product (Å; atoms in order): S3-N4 1.83, 2.42, 2.87; C1-S3 2.93, 2.79, 1.86